Lowest calculated barriers found (gas phase, no zero-point energy; relative to separate molecules; products apart, ions in contact; from a machine-learned potential, ±0.5 kcal/mol)

NC(Cl)C[S-]
  [Cl-].[NH2+]=CC[S-]   Ea = 3 kcal/mol   ΔE -13 kcal/mol
  NC1CS1.[Cl-]   Ea = 5 kcal/mol   ΔE -8 kcal/mol
  N[C]CS.[Cl-]   Ea = 53 kcal/mol   ΔE 17 kcal/mol

CO[C@]1(C)C(=O)[C@@H]1C
  C/C=C(/C)OC.[C-]#[O+]   Ea = 32 kcal/mol   ΔE -22 kcal/mol
  CO/C(C)=C(\C)C=O   Ea = 68 kcal/mol   ΔE -28 kcal/mol
  C=O.CC1=C(O)C1C   Ea = 69 kcal/mol   ΔE 28 kcal/mol

COCCN=S.NCSC1CO1
  COCCNSNCSC1CO1   Ea = 20 kcal/mol   ΔE -31 kcal/mol